Easiest reactions found, calculated (electronic energies, gas phase; relative to separate molecules; closed-shell steps only; from a machine-learned potential, ±0.8 kcal/mol)

{"reactant": "C[C@@H]1NCC2=N[C@H]1NO2", "reactions_kcal_mol": [{"product": "C[C@@H]1NCC(=O)N2N[C@@H]12", "barrier": 15.1, "reaction_energy": -37.9, "type": "[1,3] shift of a group"}, {"product": "C=N[C@@H](C)[C@H]1N[C]ON1", "barrier": 50.8, "reaction_energy": -2.1}]}

* * *

{"reactant": "OCC1C[C+]1c1ccc(C(F)(F)F)cc1", "reactions_kcal_mol": [{"product": "[CH2+]C1=CCOC2CC(C(F)(F)F)=CC=C12", "barrier": 61.0, "reaction_energy": 14.0}]}

* * *

{"reactant": "BrCC1=CC1.CSC(O)NO", "reactions_kcal_mol": [{"product": "CSC(O)NOC1(CBr)CC1", "barrier": 38.9, "reaction_energy": -42.4, "type": "addition"}, {"product": "CS[C@@H](NO)O[C@H]1C[C@@H]1CBr", "barrier": 48.0, "reaction_energy": -40.6, "type": "addition"}, {"product": "CS[C@@H](O)N(O)[C@H]1C[C@@H]1CBr", "barrier": 71.3, "reaction_energy": -45.5, "type": "addition"}]}